Isomers, calculated energies in kcal/mol (gas phase, electronic energies; best shapes found; ±0.6 kcal/mol)

| isomer | energy |
|---|---|
| C=CN1CCNC1 | 0 |
| C=NCC/N=C/C | 3 |
| C=NCC/N=C\C | 6 |
| C=CNCCN=C | 7 |
| C=CN(C)CN=C | 12 |
| [CH-]=C[NH+]1CCNC1 | 64 |

| isomer | energy |
|---|---|
| CN1[SiH2]NOC1=O | 0 |
| C/N=C1/ON[SiH2]O1 | 13 |
| C=NC1ON[SiH2]O1 | 20 |
| OC1=NC[SiH2]NO1 | 33 |
| O=C=NCON[SiH3] | 36 |
| C=NC(=O)ON[SiH3] | 42 |

| isomer | energy |
|---|---|
| NC=C=C(Cl)[Si](O)(O)O | 0 |
| N[Si](O)(O)C(Cl)=C=CO | 16 |
| NC(O)/C=C(\Cl)[Si](=O)O | 42 |
| NC(O)C1=C(Cl)[Si]1(O)O | 45 |

| isomer | energy |
|---|---|
| C=C(NC)C(=O)OC | 0 |
| C/N=C(/C)C(=O)OC | 3 |
| C=C(NC)C1(O)CO1 | 29 |
| C/N=C1\CC1(O)OC | 52 |

| isomer | energy |
|---|---|
| OC1(CCl)CCNC=N1 | 0 |
| CCN/C=N\C(=O)CCl | 7 |
| N=CNCCC(=O)CCl | 8 |

| isomer | energy |
|---|---|
| NC(=S)C1=C(S)CC1 | 0 |
| N/C(S)=C1/CCC1=S | 5 |
| C=C(C(=N)S)C(C)=S | 11 |
| N=C(S)C1=C(S)CC1 | 13 |
| N/C(S)=C1\CC=C1S | 23 |

| isomer | energy |
|---|---|
| C1CCC2(C1)CCCO2 | 0 |
| OCCC=C1CCCC1 | 10 |
| C1CCC(C2CCO2)C1 | 21 |
| C=CCC(=C)CCCO | 27 |

| isomer | energy |
|---|---|
| CC(=O)/C=C(\N)Cl | 0 |
| C/C(C=O)=C(/N)Cl | 6 |
| CC1=C(N)C(Cl)O1 | 39 |
| C[C@]12O[C@H]1[C@@]2(N)Cl | 69 |

| isomer | energy |
|---|---|
| C=C(C)/C(N)=C/CNC | 0 |
| C=C(C)/C(N)=C\CNC | 5 |
| CNCC1CC(C)=C1N | 7 |
| CNCCCC(C)=C=N | 12 |
| C=C=C(N)C(C)CNC | 18 |

| isomer | energy |
|---|---|
| CC[C@H]1CCP[C@@H]1C | 0 |
| C/C=C(\CC)CCP | 20 |
| CCC(CC)CC=P | 22 |